Computed reactions and their energies (electronic energies, gas phase; reactants and products apart; closed-shell steps only; from a machine-learned potential, ±0.6 kcal/mol)

From CP(Cl)C(N)C#CN=N

| product | reaction energy (kcal/mol) | kind |
|---|---|---|
| C#CC(N)P(C)Cl.N#N | -59.8 | loss of nitrogen |
| C/P=C(\N)C#CN=N.Cl | +26.9 | loss of hydrogen chloride |
| CP(Cl)C1[NH2+]/C1=C1\[N-]N1 | +45.1 |  |

---

From C=C=C(C)PC.N=C/C(Cl)=C\N

| product | reaction energy (kcal/mol) | kind |
|---|---|---|
| C=C=C(C)P(C)NC/C(Cl)=C\N | -21.0 | addition |

---

From CC[C@@H](S)[C@H]1C/C1=C\N

| product | reaction energy (kcal/mol) | kind |
|---|---|---|
| C=C1[C@H]([C@H](S)CC)[C@@H]1N | +4.8 | [1,3] shift of a group |
| CC[C@H]1S[C@@H]1C/C=C\N | -21.8 |  |
| CC[C@H]1S[C@]2(CN)C[C@H]12 | -8.7 |  |
| C/C=C/S.NCC1=CC1 | +43.3 |  |
| CC/C=C1\C\C1=C/N.S | +27.2 | loss of hydrogen sulfide |

---

From CC12CCN1C2=O

| product | reaction energy (kcal/mol) | kind |
|---|---|---|
| CC1=NCC1.[C-]#[O+] | -19.2 | retro-[2+1] cycloaddition |